Isomers by computed energy, kcal/mol (electronic energies, gas phase; best shapes found; from a machine-learned potential, ±0.5 kcal/mol)

isomer,energy
CSC([SiH2]SN)C(Br)=C=O,0
CS/C([SiH3])=C(/Br)C(=O)SN,3
CS[C@]1(SN)[SiH2]C(=O)[C@H]1Br,9
CSC([SiH3])(SN)C(Br)=C=O,18
CS[C@]1([SiH3])[C@H](Br)C([O-])=S1#[NH+],42

isomer,energy
F/C=C(\C=C=S)OCS,0
FCC1=C=C(S)SCO1,9
F/C=C(\C#CS)OCS,13
F/C=C1/OCSC1[C]S,29

isomer,energy
NC1N=C1Cl,0
NC1(Cl)C=N1,1
NN1C=C1Cl,57

isomer,energy
C=C1C=C(C(=C)C)C1,0
C#C/C=C(\C)C(=C)C,5
C=C=CC(=C)C(=C)C,9

isomer,energy
C=CC(N[SiH]=S)SC,0
C=C1[C@H](SC)N[Si@@H]1S,4
C=C1[C@H](SC)[NH2+][Si@@H]1[S-],7

isomer,energy
FC1(Cl)C=NCO1,0
C=[NH+]/C(Cl)=C(\[O-])F,11
FC1=C(Cl)NCO1,21
FC1OC=[NH+][C-]1Cl,39
C=[O+][C-](F)C(=N)Cl,63

isomer,energy
C/C=C/CC(C)C(=O)SO,0
C[C@H]1CC[C@@]1(C)C(=O)SO,3
CC1=C(SO)OC(C)CC1,4

isomer,energy
C/[O+]=C\OC(C)Cl,0
COC/[O+]=C(\C)Cl,12
C[O+]1COC(Cl)C1,21
COC/[O+]=C/CCl,21
C[O+]1COCC1Cl,24
COC/[O+]=C\CCl,25
COC[O+]1CC1Cl,44

isomer,energy
C/C(N)=C\C=N,0
CC(=N)C1CN1,16
CC1(N)[C@H]2N[C@@H]21,51
CC(=N)C1[CH-][NH2+]1,66

isomer,energy
C/N=C1/CCC(C)(C)C1,0
CNC1=CCC(C)(C)C1,2
C=C(C)C/C(CC)=N\C,18